Calculated reaction path (electronic energies, gas phase; machine-learned potential, ±0.8 kcal/mol)

CCC1=NC(O)C=CC1(C)C → CCC(=N)C(C)(C)/C=C\C=O

26
reactant, positions in Å
C 0.68 0.27 -2.69
C 0.64 -0.83 -1.64
C 0.52 -0.28 -0.24
N 1.59 0.16 0.28
C 1.59 0.72 1.62
O 2.42 1.87 1.62
C 0.25 1.12 2.15
C -0.86 0.63 1.61
C -0.85 -0.29 0.42
C -1.15 -1.72 0.89
C -1.95 0.16 -0.54
H 1.48 0.97 -2.47
H 0.85 -0.14 -3.69
H -0.26 0.83 -2.72
H -0.16 -1.53 -1.86
H 1.58 -1.39 -1.68
H 2.03 -0.04 2.27
H 3.13 1.68 1.00
H 0.24 1.79 3.00
H -1.83 0.90 2.01
H -0.38 -2.06 1.59
H -1.18 -2.41 0.05
H -2.11 -1.76 1.39
H -1.79 1.18 -0.89
H -2.02 -0.50 -1.41
H -2.91 0.13 -0.03

26
transition state, 43.2 kcal/mol above the reactant
C 0.74 0.72 -2.51
C 0.74 -0.58 -1.70
C 0.53 -0.33 -0.24
N 1.56 -0.08 0.47
C 1.59 0.65 1.79
O 2.47 1.60 1.37
C 0.21 1.07 2.18
C -0.87 0.59 1.58
C -0.84 -0.37 0.41
C -1.10 -1.81 0.89
C -1.94 0.03 -0.57
H 1.49 1.41 -2.11
H 0.98 0.51 -3.55
H -0.23 1.22 -2.47
H -0.02 -1.26 -2.08
H 1.71 -1.08 -1.82
H 1.99 -0.05 2.54
H 2.48 0.64 0.29
H 0.13 1.78 3.00
H -1.86 0.88 1.91
H -0.33 -2.12 1.60
H -1.10 -2.51 0.05
H -2.07 -1.86 1.38
H -1.83 1.06 -0.90
H -1.98 -0.62 -1.44
H -2.91 -0.05 -0.06

26
product, 14.2 kcal/mol relative to the reactant
C 1.16 0.66 -2.28
C 0.66 -0.68 -1.76
C 0.59 -0.75 -0.25
N 1.57 -1.14 0.47
C 1.11 1.78 1.76
O 1.16 1.97 0.57
C 0.18 0.87 2.45
C -0.58 -0.08 1.89
C -0.74 -0.45 0.43
C -1.54 -1.77 0.36
C -1.56 0.65 -0.26
H 2.13 0.91 -1.85
H 1.26 0.63 -3.37
H 0.48 1.47 -2.02
H -0.31 -0.91 -2.20
H 1.34 -1.47 -2.09
H 1.80 2.32 2.44
H 2.36 -1.38 -0.12
H 0.15 0.98 3.53
H -1.18 -0.67 2.57
H -1.01 -2.55 0.90
H -1.67 -2.09 -0.67
H -2.52 -1.63 0.80
H -1.03 1.60 -0.24
H -1.78 0.38 -1.29
H -2.51 0.77 0.26

Bond lengths, start to saddle to product (Å; atoms in order): N4–C5 1.45, 1.50, 3.23; O6–H18 0.96, 1.45, 3.63; N4–H18 2.28, 1.17, 1.02